Isomers, calculated energies in kcal/mol (gas phase, no zero-point energy; best shapes found; ±0.6 kcal/mol)

CC[C@@H]1CCC[C@H](C=O)O1 < CCC1CCC/C(=C/O)O1 < C/C=C/CCCC(=O)CO < CC/C=C/CCC(=O)CO < CC/C=C\CCC(=O)CO < C/C=C\CCCC(=O)CO
0.0, 4.6, 6.9, 8.6, 9.6, 9.7

---

NC1=C=C(C=O)CNC1 < C=NCC(N)C#CC=O < CNCC(=C=C=N)C=O
0.0, 8.3, 9.6

---

COC#CN(N)CN < CO[C]/C(CN)=N\N < CO/C=[C-]/[N+](=N)CN
0.0, 2.5, 6.5

---

CO[Si@@H](C)[C@@H](C)CN < COC(C)(N)C[SiH2]C < COC(C)(CN)[SiH2]C
0.0, 28.6, 41.6

---

[O-]/C=C\c1ccc(Cl)cc1 < C=C([O-])c1ccc(Cl)cc1 < CC(=O)c1[c-]cc(Cl)cc1 < [O-]C1=C2C=CC(Cl)=CC2C1 < [CH-]=C(O)c1ccc(Cl)cc1 < [O-]C1=C2C=CC(Cl)(C=C2)C1 < O=C1CC2C=C1[CH-]C=C2Cl
0.0, 8.1, 29.0, 35.3, 46.5, 67.4, 86.2

---

OPC1C=NCCC1 ≈ [O-]P[N+]1=CCCCC1 < OP1[C@@H]2CCCN[C@@H]21
0.0, 0.0, 5.4